Partners for O=C=NCS: lowest computed barriers found (gas phase, no zero-point energy; relative to separate molecules; closed-shell steps only; from a machine-learned potential, ±0.6 kcal/mol)

| partner | products | barrier (kcal/mol) | reaction energy (kcal/mol) |
|---|---|---|---|
| hydrogen bromide | O=C(Br)NCS | 18.1 | -17.5 |
| cyclopentadiene | O=C1[C@@H]2C=C[C@@H](C2)N1CS | 30.4 | -15.7 |
| silane | O=CN([SiH3])CS | 31.7 | -34.2 |
| hydrogen sulfide | O=C(S)NCS | 33.6 | -18.9 |
| imidazole | SC/N=C1/O[C@@H]2N=C[C@H]1N2 | 39.8 | 27.1 |
| 1,3-butadiene | C=C=CCN(C=O)CS | 70.4 | 2.4 |